Calculated relative energies of isomers, kcal/mol (electronic energies, gas phase; best shapes found; machine-learned potential, ±0.5 kcal/mol)

CC(=O)C(C)C(C)(C)O < C=C(C(C)O)C(C)(C)O < C[C@@H]1O[C@]1(C)C(C)(C)O
0.0, 18.0, 23.6

N=CCOC(=O)OCN < N=CCOC1(O)NCO1 < C=CNOC(=O)OCN
0.0, 30.4, 36.4